Loss of acetone: 5 computed examples (gas phase, no zero-point energy; products apart; closed-shell steps only)

(reaction energy, barrier; kcal/mol)
- C=C(C)O[C@]1(C)CC2=N[C@@H]2C1 → CC(C)=O.CC1=CC2N=C2C1: 1.3 ± 0.8, 40.0 ± 0.8
- CC=C=COC(C)(C)Cl → C#CC(C)Cl.CC(C)=O: 6.4 ± 0.6, 42.2 ± 0.6
- C=C(C)OC(=C)CN(C)N → C#CCN(C)N.CC(C)=O: 17.1 ± 0.7, 59.0 ± 0.7
- C=C(C)OC(=O)CCCl → CC(C)=O.O=C=CCCl: 24.0 ± 0.6, 62.5 ± 0.6
- CCC(C)(C)OC(C)C → CC(C)=O.CCC(C)C: 1.9 ± 0.4, 87.4 ± 2.0